Calculated reactions, lowest barriers found (gas phase, electronic energies; products apart; closed-shell steps only; machine-learned potential)

**N[C@H]1CC=C[C@@](N)(O)O1**
→ NC(=O)/C=C\CC(N)O: ΔE -6 ± 1 kcal/mol; barrier 38 ± 1 kcal/mol
→ C=C/C=C(\N)O.NC=O: ΔE 15 ± 1 kcal/mol; barrier 45 ± 1 kcal/mol
→ N=CC/C=C\C(N)(O)O: ΔE 13 ± 1 kcal/mol; barrier 53 ± 1 kcal/mol
→ N.NC1C=CC=C(O)O1: ΔE 16 ± 1 kcal/mol; barrier 54 ± 1 kcal/mol
→ N=C(O)/C=C\CC(N)O: ΔE 6 ± 1 kcal/mol; barrier 56 ± 1 kcal/mol
→ N=C1C=CCC(N)O1.O: ΔE 7 ± 1 kcal/mol; barrier 57 ± 1 kcal/mol
→ N/C=C/C=C\C(N)(O)O: ΔE 11 ± 1 kcal/mol; barrier 64 ± 1 kcal/mol
→ N[C@]1(O)O[C@@H]2CC[C@H]1N2: ΔE -4 ± 1 kcal/mol; barrier 84 ± 1 kcal/mol

**CCC1COCCN1C**
→ CCC1CO[CH-]C[NH+]1C: ΔE 71 ± 1 kcal/mol; barrier 82 ± 1 kcal/mol
→ C=C(CC)N(C)CCO: ΔE 8 ± 1 kcal/mol; barrier 87 ± 1 kcal/mol
→ CCC(C)N(C)CC=O: ΔE 5 ± 1 kcal/mol; barrier 94 ± 2 kcal/mol
→ CCC(C=O)N(C)CC: ΔE 4 ± 1 kcal/mol; barrier 95 ± 2 kcal/mol
→ CC1COCCN(C)C1: ΔE 5 ± 1 kcal/mol; barrier 123 ± 1 kcal/mol

**C=C[Si](N)(CC)CN**
→ C/C=[Si](\N)CC.C=N: ΔE 47 ± 1 kcal/mol; barrier 57 ± 1 kcal/mol
→ C/C=[Si](\N)CN.C=C: ΔE 53 ± 1 kcal/mol; barrier 64 ± 1 kcal/mol
→ CC[Si@]1(N)CN[C@@H]1C: ΔE 5 ± 1 kcal/mol; barrier 72 ± 1 kcal/mol
→ C=C[Si](N)(N)CCC: ΔE -27 ± 1 kcal/mol; barrier 77 ± 1 kcal/mol
→ C=C[Si](=N)CN.CC: ΔE 48 ± 1 kcal/mol; barrier 81 ± 1 kcal/mol
→ CC[Si@]1(N)CN[C@H]1C: ΔE 6 ± 1 kcal/mol; barrier 93 ± 1 kcal/mol